Easiest reactions found, calculated (gas phase, no zero-point energy; products apart; closed-shell steps only)

Reactant: CC(C)(F)/N=C\F
Product: F.[C-]#[N+]C(C)(C)F
Barrier: 211 ± 2 kJ/mol
Reaction energy: 74 ± 2 kJ/mol

Reactant: CC(C)(F)/N=C\F
Product: CC(C)(F)N[C]F
Barrier: 330 ± 2 kJ/mol
Reaction energy: 112 ± 2 kJ/mol

---

Reactant: C#CCC1C=CCOO1
Product: C#CCC(O)/C=C\C=O
Barrier: 192 ± 8 kJ/mol
Reaction energy: -234 ± 2 kJ/mol

Reactant: C#CCC1C=CCOO1
Product: C#CC/C(O)=C/CC=O
Barrier: 227 ± 2 kJ/mol
Reaction energy: -246 ± 2 kJ/mol

Reactant: C#CCC1C=CCOO1
Product: C#CC=O.C=C=C.C=O
Barrier: 346 ± 2 kJ/mol
Reaction energy: 33 ± 2 kJ/mol

---

Reactant: CC1NC(F)=NC1=O
Product: CC1O/C1=N/C(=N)F
Barrier: 228 ± 2 kJ/mol
Reaction energy: 186 ± 2 kJ/mol

Reactant: CC1NC(F)=NC1=O
Product: Cc1[nH]c(F)nc1O
Barrier: 310 ± 2 kJ/mol
Reaction energy: 22 ± 2 kJ/mol

Reactant: CC1NC(F)=NC1=O
Product: CC1N=C=NC1=O.F
Barrier: 352 ± 2 kJ/mol
Reaction energy: 302 ± 2 kJ/mol

Reactant: CC1NC(F)=NC1=O
Product: CC1N=C(F)NC1=O
Barrier: 376 ± 3 kJ/mol
Reaction energy: -17 ± 2 kJ/mol

Reactant: CC1NC(F)=NC1=O
Product: CC/N=C(/F)N=C=O
Barrier: 405 ± 2 kJ/mol
Reaction energy: 47 ± 2 kJ/mol

Reactant: CC1NC(F)=NC1=O
Product: C=CNC(F)N=C=O
Barrier: 424 ± 9 kJ/mol
Reaction energy: 72 ± 2 kJ/mol

---

Reactant: COC1=C(NBr)NOS1
Product: COC1(Br)SONC1=N
Barrier: 57 ± 9 kJ/mol
Reaction energy: -130 ± 3 kJ/mol

---

Reactant: C/C(=N/Cl)P(C)C
Product: C/N=C(/Cl)P(C)C
Barrier: 253 ± 2 kJ/mol
Reaction energy: -54 ± 2 kJ/mol

Reactant: C/C(=N/Cl)P(C)C
Product: C=C(NCl)P(C)C
Barrier: 262 ± 2 kJ/mol
Reaction energy: 42 ± 2 kJ/mol

Reactant: C/C(=N/Cl)P(C)C
Product: CP1CC1(C)NCl
Barrier: 400 ± 2 kJ/mol
Reaction energy: 50 ± 2 kJ/mol

---

Reactant: N=C[C@H]1CN[C@@H]1O
Product: N=CC(C=O)CN
Barrier: 174 ± 2 kJ/mol
Reaction energy: -40 ± 2 kJ/mol

Reactant: N=C[C@H]1CN[C@@H]1O
Product: C=CC=N.N=CO
Barrier: 220 ± 2 kJ/mol
Reaction energy: 9 ± 2 kJ/mol

Reactant: N=C[C@H]1CN[C@@H]1O
Product: N/C=C\C/N=C\O
Barrier: 234 ± 2 kJ/mol
Reaction energy: -51 ± 2 kJ/mol

Reactant: N=C[C@H]1CN[C@@H]1O
Product: N=CC1C=NC1.O
Barrier: 262 ± 2 kJ/mol
Reaction energy: 72 ± 2 kJ/mol

Reactant: N=C[C@H]1CN[C@@H]1O
Product: N=CC1=CNC1.O
Barrier: 278 ± 2 kJ/mol
Reaction energy: 80 ± 2 kJ/mol

Reactant: N=C[C@H]1CN[C@@H]1O
Product: C=N.N=C/C=C/O
Barrier: 319 ± 2 kJ/mol
Reaction energy: 63 ± 2 kJ/mol